Computed activation energies (electronic energies, gas phase; relative to separate molecules; closed-shell steps only; ±3 kJ/mol)

OC(F)[SiH3:3].OC1([C:2]#[N:1])NN1 → OC(F)[SiH2:3]/[N:1]=[CH:2]/C1(O)NN1 (addition): broken Si3–H4; formed N1–Si3, C2–H4; activation energy 199 kJ/mol